Calculated reactions, lowest barriers found (electronic energies, gas phase; relative to separate molecules; from a machine-learned potential)

Start: CCC(=S)C(=O)S
- CCC(=S)C(O)=S: barrier 142 ± 2 kJ/mol; energy change 6 ± 2 kJ/mol
- CCC1SSC1=O: barrier 213 ± 9 kJ/mol; energy change -36 ± 2 kJ/mol
- C/C=C(\S)C(=O)S: barrier 267 ± 2 kJ/mol; energy change -9 ± 2 kJ/mol

---

Start: CC1=C(Br)CO1.CNc1ncoc1Br
- CNC1=N[C@@H]2O[C@@]1(Br)[C@@]1(C)OC[C@@]21Br: barrier 51 ± 4 kJ/mol; energy change -161 ± 4 kJ/mol
- C=C1OC[C@@]1(Br)[C@@H]1NC(NC)=C(Br)O1: barrier 159 ± 4 kJ/mol; energy change -18 ± 4 kJ/mol
- CN[C@@]1([C@]2(C)OC=C2Br)N=CO[C@H]1Br: barrier 175 ± 4 kJ/mol; energy change -59 ± 4 kJ/mol
- CNC1=N[C@@H]([C@@H]2OC(C)=C2Br)O[C@@H]1Br: barrier 213 ± 4 kJ/mol; energy change -113 ± 4 kJ/mol
- CNC1=NCOC1(Br)CC1=C(Br)CO1: barrier 216 ± 9 kJ/mol; energy change -93 ± 4 kJ/mol